Calculated relative energies of isomers, kcal/mol (gas phase, electronic energies; best shapes found; ±0.5 kcal/mol)

| isomer | energy |
|---|---|
| CN(C=O)CO | 0.0 |
| C/N=C/OCO | 13.4 |
| CO/C=N/CO | 20.0 |
| CN1COC1O | 27.4 |

| isomer | energy |
|---|---|
| C/C(CC=N)=P/F | 0.0 |
| C=C1CP(F)C1N | 2.7 |
| C=C1C(N)CP1F | 3.8 |
| C=C1CC(N)P1F | 5.7 |
| N[C@@H]1C[C@]12CP2F | 20.6 |
| [NH3+][C@@H]1[CH-][C@]12CP2F | 85.7 |

| isomer | energy |
|---|---|
| SC(S)C1CNC[SiH2]1 | 0.0 |
| C[C@@]1([SiH2]CN)S[C@H]1S | 2.6 |
| C=C([SiH2]CN)C(S)S | 8.9 |

| isomer | energy |
|---|---|
| CC(=O)CN(C=O)CC(F)(F)F | 0.0 |
| O=CCCN(C=O)CC(F)(F)F | 6.5 |
| O=CN(/C=C\CO)CC(F)(F)F | 16.7 |
| O=CN(/C=C/CO)CC(F)(F)F | 17.1 |
| O=CN(CC1CO1)CC(F)(F)F | 27.0 |